[R]CS with methyl vinyl ether (addition): computed barriers for 16 substituents R (electronic energies, gas phase; relative to separate molecules; closed-shell steps only; lowest routes found; machine-learned potential)

R = allyl: C=CCCS.C=COC → C=CCCSCCOC

barrier, reaction energy (kcal/mol)
hydroxymethyl: 53.0 ± 0.6, -15.5 ± 0.6
4-cyanophenyl: 53.5 ± 1.0, -19.8 ± 1.0
dimethylphosphino: 54.3 ± 0.8, -17.9 ± 0.6
formyl: 54.9 ± 0.6, -19.1 ± 0.6
H: 55.0 ± 2.0, -18.6 ± 0.4
2-hydroxyethyl: 55.0 ± 0.7, -16.3 ± 0.6
allyl: 55.6 ± 0.7, -17.1 ± 0.6
isopropenyl: 55.7 ± 0.7, -17.5 ± 0.6
2-oxopropyl: 56.8 ± 0.8, -16.4 ± 0.7
methylsulfonyl: 58.0 ± 0.7, -18.7 ± 0.7
cyano: 58.2 ± 0.6, -19.8 ± 0.6
trifluoromethoxy: 59.3 ± 0.8, -19.8 ± 0.8
tert-butyl: 59.4 ± 2.1, -17.7 ± 0.7
aminomethyl: 63.6 ± 2.1, -17.0 ± 0.6
carboxymethyl: 63.8 ± 2.1, -16.1 ± 0.7
methoxy: 64.2 ± 0.6, -16.0 ± 0.6